Easiest reactions found, calculated (electronic energies, gas phase; reactants and products apart; closed-shell steps only)

O[C@@H]1B[C@@H]([SiH3])CO1
  OC1[BH-]=CC[O+]1[SiH3]   barrier 33.7 ± 0.5 kcal/mol, energy change 23.6 ± 0.5 kcal/mol
  O[C@@H]1[BH2-][C@@H]([SiH3])C=[O+]1   barrier 37.6 ± 0.5 kcal/mol, energy change 13.9 ± 0.5 kcal/mol

CON(C)C=O
  C/N=C/O.C=O   barrier 51.4 ± 0.4 kcal/mol, energy change -13.1 ± 0.4 kcal/mol
  C/N=C\O.C=O   barrier 54.4 ± 0.4 kcal/mol, energy change -9.6 ± 0.4 kcal/mol
  C=NC=O.CO   barrier 69.5 ± 0.4 kcal/mol, energy change -7.7 ± 0.4 kcal/mol
  CO/C=N/OC   barrier 70.9 ± 0.4 kcal/mol, energy change 12.2 ± 0.4 kcal/mol
  CN=C=O.CO   barrier 79.4 ± 2.0 kcal/mol, energy change -27.7 ± 0.4 kcal/mol

CS/C=C\F.O=C1SC=NOS1=O
  CSC1C(N=O)SC(=O)S(=O)C1F   barrier 58.1 ± 0.9 kcal/mol, energy change -6.3 ± 0.9 kcal/mol

C[C@@H]1[C@@H]2[C@]1([SiH3])[C@]2(C)N
  CC(=N)[C@@H]1[C@@H](C)[C@H]1[SiH3]   barrier 34.3 ± 0.6 kcal/mol, energy change -22.1 ± 0.6 kcal/mol